Computed activation energies (electronic energies, gas phase)

Start: C/C=C1\CPN(C)\C1=N\S
- C/C=C1\CPN(C)\C1=[NH+]\[S-]: Ea = 47.0 ± 0.8 kcal/mol  ([1,2] hydrogen shift)

Start: C=C(O)C1=NCNC1=C
- C=C([O-])C1=NC[NH+]=C1C: Ea = 40.9 ± 0.6 kcal/mol  ([1,5] hydrogen shift)
- C=C1NCN=C1C(C)=O: Ea = 63.8 ± 0.6 kcal/mol  ([1,3] hydrogen shift)
- C=NC1(C(=C)O)CC1=N: Ea = 67.6 ± 2.1 kcal/mol  ([3,3] sigmatropic shift)
- C=C(O)c1nc[nH]c1C: Ea = 73.3 ± 0.7 kcal/mol  ([1,5] hydrogen shift)
- C=NC(=C)C(=N)C(=C)O: Ea = 78.9 ± 0.6 kcal/mol
- C=C(O)C1=[NH+]C[N-]C1=C: Ea = 94.2 ± 2.1 kcal/mol  (hydrogen shift)

Start: C=C(O)/C(Cl)=C/NO
- ONC1CC(O)=C1Cl: Ea = 36.5 ± 0.6 kcal/mol  (ring closure (ring of 4))
- CC(=O)/C(Cl)=C/NO: Ea = 58.0 ± 0.6 kcal/mol  ([1,3] hydrogen shift)
- C/C(O)=C(Cl)\C=N\O: Ea = 63.7 ± 0.6 kcal/mol  ([1,5] hydrogen shift)
- C=C(O)C(Cl)=C=N.O: Ea = 73.6 ± 0.6 kcal/mol  (loss of water)